Computed reactions and their energies (gas phase, no zero-point energy; products apart; closed-shell steps only; ±0.6 kcal/mol)

reactant: CC(=O)C(F)OC(C)C
product: C=CC.CC(=O)C(O)F
reaction energy: 16.6 kcal/mol

reactant: CC(=O)C(F)OC(C)C
product: C/C(O)=C\F.CC(C)=O
reaction energy: 20.9 kcal/mol

reactant: CC(=O)C(F)OC(C)C
product: C/C(O)=C/F.CC(C)=O
reaction energy: 17.0 kcal/mol

reactant: CC(=O)C(F)OC(C)C
product: C=C(O)C(F)OC(C)C
reaction energy: 9.7 kcal/mol

reactant: CC(=O)C(F)OC(C)C
product: C/C(O)=C(\F)OC(C)C
reaction energy: 12.3 kcal/mol

reactant: C=C1[C@H](C)N[C@@]1(C)NN
product: C=C(/C(C)=N/N)C(C)N
reaction energy: -17.3 kcal/mol

reactant: N[C@]12CC=C1CO[C@@H]2CF
product: C=CC1=C(N)C(CF)OC1
reaction energy: -28.4 kcal/mol

reactant: N[C@]12CC=C1CO[C@@H]2CF
product: C=C1CCC1(N)C(=O)CF
reaction energy: -16.5 kcal/mol

reactant: N[C@]12CC=C1CO[C@@H]2CF
product: NC1(/C=C/F)CC=C1CO
reaction energy: -1.9 kcal/mol

reactant: N[C@]12CC=C1CO[C@@H]2CF
product: C=C1OCC2=CCC12N.F
reaction energy: 10.1 kcal/mol

reactant: N[C@]12CC=C1CO[C@@H]2CF
product: NC1=CC=C1COCCF
reaction energy: 36.5 kcal/mol

reactant: CNN1SC12CN2
product: C/N=N/C1(S)CN1
reaction energy: -22.5 kcal/mol

reactant: CNN1SC12CN2
product: CNN([S-])C1=[NH+]C1
reaction energy: 5.5 kcal/mol

reactant: CC1=CCC(C(=S)Br)S1
product: Br.CC1=CCC(=C=S)S1
reaction energy: 23.8 kcal/mol

reactant: CC1=CCC(C(=S)Br)S1
product: CC1=C[CH-]C2C(Br)S[S+]12
reaction energy: 24.9 kcal/mol

reactant: CC1=CCC(C(=S)Br)S1
product: Cc1cccs1.S=CBr
reaction energy: 9.5 kcal/mol

reactant: CC1=CCC(C(=S)Br)S1
product: CC(=S)/C=C\C=C(/S)Br
reaction energy: 18.2 kcal/mol

reactant: CC1=CCC(C(=S)Br)S1
product: CC1=CC/C(=C(\S)Br)S1
reaction energy: 0.5 kcal/mol

reactant: CC1=CCC(C(=S)Br)S1
product: CC(=S)/C=C\CC(=S)Br
reaction energy: 17.4 kcal/mol

reactant: N=C=C(C=O)CBr
product: N#C/C(=C\O)CBr
reaction energy: -15.9 kcal/mol

reactant: N=C=C(C=O)CBr
product: Br.C=C(C#N)C=O
reaction energy: 0.7 kcal/mol

reactant: N=C=C(C=O)CBr
product: N=CC(=C=O)CBr
reaction energy: -4.5 kcal/mol

reactant: N=C=C(C=O)CBr
product: N#CC(C=O)CBr
reaction energy: -14.7 kcal/mol

reactant: N=C=C(C=O)CBr
product: BrCc1cnoc1
reaction energy: 3.5 kcal/mol